Calculated reactions, lowest barriers found (electronic energies, gas phase; relative to separate molecules; products apart, ions in contact; closed-shell steps only; machine-learned potential)

CC1(OO)COBCS1

| product | barrier (kcal/mol) | reaction energy (kcal/mol) |
|---|---|---|
| C=[S+]C1(C)COBO1.[OH-] | 31 ± 2 | 4 ± 2 |
| [CH2-][S+](O)C1(C)COBO1 | 36 ± 2 | -42 ± 1 |
| CSC1(C)COBOO1 | 42 ± 1 | -27 ± 1 |
| CSC1(C)COB[O+]1[O-] | 47 ± 1 | 24 ± 1 |

---

CCC(F)C#CF

| product | barrier (kcal/mol) | reaction energy (kcal/mol) |
|---|---|---|
| C=C.FC=C=CF | 52 ± 1 | 17 ± 1 |
| CCC=C=C(F)F | 56 ± 1 | -15 ± 1 |
| C/C=C\C#CF.F | 61 ± 1 | 8 ± 1 |
| FC1=CC(F)CC1 | 64 ± 2 | -50 ± 1 |
| CCC(F)=C=CF | 77 ± 1 | -15 ± 1 |

---

C/N=C1/CSN1.O=C1NCN1O

| product | barrier (kcal/mol) | reaction energy (kcal/mol) |
|---|---|---|
| C/N=C1/CSN1C(=O)N(O)CN | 51 ± 1 | -26 ± 1 |

---

C1C[C@@H]2CN[C@H]1CO2

| product | barrier (kcal/mol) | reaction energy (kcal/mol) |
|---|---|---|
| CCC1CN=CCO1 | 81 ± 2 | 5 ± 1 |
| C[C@]12CC[C@H](CN1)O2 | 96 ± 1 | -8 ± 1 |
| COC1CCC=NC1 | 107 ± 1 | 8 ± 1 |

---

C[C@@H]1NPC[C@H]1O

| product | barrier (kcal/mol) | reaction energy (kcal/mol) |
|---|---|---|
| CC1C=CPN1.O | 68 ± 1 | 13 ± 1 |
| C[C@H](N)[C@H](O)C=P | 69 ± 1 | 23 ± 1 |
| C=CC(O)CPN | 72 ± 1 | 14 ± 1 |
| CC1=CCPN1.O | 75 ± 1 | 7 ± 1 |
| CC1[NH2+]PC[C-]1O | 78 ± 1 | 72 ± 1 |
| CPNC(C)C=O | 84 ± 1 | 9 ± 1 |
| CCNPCC=O | 86 ± 1 | 10 ± 1 |
| C/C=[NH+]\[PH-].CC=O | 89 ± 1 | 45 ± 1 |
| C.OC1C=NPC1 | 108 ± 1 | 20 ± 1 |

---

NC1C=C1O.[SiH2-]C1C=[O+]1

| product | barrier (kcal/mol) | reaction energy (kcal/mol) |
|---|---|---|
| N[C@@H]1C(=[OH+])[C@H]1[C@@H]1O[C@H]1[SiH2-] | 3 ± 2 | -40 ± 2 |
| [NH2+]=C/C(O)=C\[C@@H]1O[C@H]1[SiH2-] | 16 ± 2 | -78 ± 2 |